Computed reactions, easiest found (gas phase, no zero-point energy; reactants and products apart; closed-shell steps only)

reaction, barrier, reaction energy (kcal/mol)
N/C(CO)=C(\N)OC(N)O >> N/C(CO)=C(\[NH3+])[O-].NC=O  17.3 ± 0.7  +16.4 ± 0.7
N/C(CO)=C(\N)OC(N)O >> N/C(O)=C(\N)CO.NC=O  19.5 ± 0.7  -0.3 ± 0.7
N/C(CO)=C(\N)OC(N)O >> N.N/C(CO)=C(\N)OC=O  39.9 ± 0.7  +3.0 ± 0.7
N/C(CO)=C(\N)OC(N)O >> N[C@@H](O)O[C@@H](N)[C@@]1(N)CO1  51.1 ± 0.7  +11.7 ± 0.7
N/C(CO)=C(\N)OC(N)O >> N=CO/C(N)=C(/N)CO.O  61.2 ± 0.7  +13.2 ± 0.7
N/C(CO)=C(\N)OC(N)O >> C=O.N/C=C(\N)OC(N)O  63.5 ± 0.7  +23.5 ± 0.7
C=CC(=N)Cl.CSC(C)=N >> C=CC(N)(Cl)NC(=C)SC  39.6 ± 0.7  +0.3 ± 0.7
C=CC(=N)Cl.CSC(C)=N >> C=C(NCCC(=N)Cl)SC  40.2 ± 0.7  -8.9 ± 0.7
BCC(C)C/C=C/N >> C[C@H]1CB[C@@H](CN)C1  7.7 ± 0.6  -10.3 ± 0.6
BCC(C)C/C=C/N >> C[C@H]1CB[C@H](N)CC1  15.3 ± 0.6  -13.7 ± 0.6
BCC(C)C/C=C/N >> BCC(C)CCC=N  77.7 ± 0.6  +9.6 ± 0.6
CNC1=C=C(Cl)C=CC1P >> CNc1cccc(Cl)c1P  24.9 ± 0.7  -63.3 ± 0.7
CNC1=C=C(Cl)C=CC1P >> CNC1=CC(Cl)=C[C@H]2P[C@@H]12  38.8 ± 0.7  -42.9 ± 0.7
CO[C@H]1C[C@@H]1C#N >> CO/C=C/CC#N  64.1 ± 0.5  -9.0 ± 0.5
CC(C)(S)OS.NPC1CC1 >> CC(C)(S)OP(N)C1CC1.S  55.0 ± 2.2  -40.2 ± 0.8
CP1CC1(C)F >> C=C(C)P(C)F  60.1 ± 2.0  -26.1 ± 0.4
CP1CC1(C)F >> C=PC(C)(C)F  65.1 ± 2.1  +2.5 ± 0.4
CP1CC1(C)F >> C=C1CP1C.F  65.5 ± 0.4  +20.9 ± 0.4
CP1CC1(C)F >> CC1=P(C)=C1.F  68.7 ± 0.4  +24.1 ± 0.4
CC12C=C(C1)NCS2 >> CC1=C/C(=[NH+]\C[S-])C1  8.2 ± 0.6  -9.6 ± 0.6
CC12C=C(C1)NCS2 >> C=C1C=C(C)SCN1  19.3 ± 0.6  -56.5 ± 0.6
C=N/C(=C/N)NO >> C=NC(=N)C=N.O  21.5 ± 0.5  -26.9 ± 0.5
C=N/C(=C/N)NO >> NC1CN=C1NO  32.8 ± 0.5  +3.8 ± 0.5
C=N/C(=C/N)NO >> C/N=C(/C=[NH2+])N[O-]  41.7 ± 0.6  +31.8 ± 2.1
CC(=S)NO.N#CC1CP1 >> C/C(=N\O)SC(=N)C1CP1  19.7 ± 0.7  -4.7 ± 0.7
CC(=S)NO.N#CC1CP1 >> C/C(=N/O)SC(=N)C1CP1  27.2 ± 0.7  -4.8 ± 0.7
CC(=S)NO.N#CC1CP1 >> CC(=N)S.N#CC1C[PH]1=O  39.0 ± 0.8  -34.4 ± 0.7
CC(=S)NO.N#CC1CP1 >> CC(S)(N=C=C1CP1)NO  48.0 ± 0.7  +29.3 ± 0.7
CC(=S)NO.N#CC1CP1 >> CC1([S-])CC(C#N)P[NH+]1O  65.8 ± 0.8  -6.9 ± 0.7
SC1(Cl)CC(Cl)=CO1 >> Cl.S=C1CC(Cl)=CO1  29.8 ± 0.6  +3.1 ± 0.6
SC1(Cl)CC(Cl)=CO1 >> O=CC(Cl)CC(=S)Cl  39.6 ± 0.6  -5.2 ± 0.6
SC1(Cl)CC(Cl)=CO1 >> O/C=C(/Cl)CC(=S)Cl  40.4 ± 0.6  +2.1 ± 0.6
SC1(Cl)CC(Cl)=CO1 >> O=C(S)C/C(Cl)=C\Cl  55.3 ± 0.6  -9.2 ± 0.6
SC1(Cl)CC(Cl)=CO1 >> Clc1coc(Cl)c1.S  59.7 ± 0.6  +5.9 ± 0.6
CC(C)C(C)CC=S >> C=CS.CC=C(C)C  47.8 ± 0.6  +23.1 ± 0.6
CC(C)C(C)CC=S >> C=CC(C)C.C=CS  50.3 ± 0.6  +26.1 ± 0.6
CC(C)C(C)CC=S >> C=C(C)C(C)C.C=S  57.3 ± 0.6  +27.0 ± 0.6
CC(C)C(C)CC=S >> CC(C)C(C)/C=C\S  62.4 ± 0.6  -0.2 ± 0.6
CC(C)C(C)CC=S >> C/C=C/C=S.CCC  90.3 ± 0.6  +16.9 ± 0.6